Computed reactant, transition state and product (gas phase, no zero-point energy; from a machine-learned potential, ±0.7 kcal/mol)

C#C[C@H]1C[C@H]2[C@H](C)[C@H]21 → C=C=CCC1C=C1C

18
reactant, positions in Å
C 0.94 1.58 -2.65
C 0.10 1.19 -1.88
C -0.89 0.68 -0.94
C -1.14 -0.87 -0.92
C -0.76 -0.89 0.56
C 0.63 -0.36 0.73
C 1.23 -0.44 2.11
C -0.49 0.61 0.54
H 1.68 1.94 -3.32
H -1.83 1.21 -1.07
H -0.51 -1.45 -1.58
H -2.18 -1.10 -1.11
H -1.24 -1.48 1.33
H 1.33 -0.49 -0.09
H 0.45 -0.30 2.87
H 1.98 0.34 2.26
H 1.70 -1.40 2.28
H -0.72 1.36 1.28

18
transition state, 66 kcal/mol above the reactant
C 1.27 1.16 -1.69
C -0.04 1.17 -1.83
C -1.09 0.75 -0.99
C -1.37 -0.77 -0.94
C -0.95 -0.87 0.52
C 0.36 -0.30 0.88
C 1.44 -0.65 1.82
C -0.60 0.66 0.70
H 1.99 1.29 -2.48
H -1.98 1.36 -0.96
H -0.77 -1.35 -1.65
H -2.42 -1.00 -1.09
H -1.49 -1.48 1.24
H 1.64 0.93 -0.68
H 1.03 -1.08 2.74
H 2.02 0.23 2.10
H 2.12 -1.39 1.40
H -0.91 1.47 1.33

18
product, 17 kcal/mol relative to the reactant
C 1.57 0.50 -2.63
C 0.47 0.54 -1.93
C -0.63 0.57 -1.22
C -1.29 -0.65 -0.64
C -1.25 -0.67 0.89
C -0.12 -0.05 1.65
C 1.32 -0.18 1.97
C -1.24 0.59 1.71
H 1.54 0.40 -3.71
H -1.08 1.53 -1.02
H -0.79 -1.55 -1.02
H -2.33 -0.69 -0.97
H -1.73 -1.56 1.30
H 2.54 0.58 -2.16
H 1.52 -1.14 2.44
H 1.65 0.62 2.63
H 1.90 -0.14 1.05
H -1.81 1.43 2.07

Changing bonds at start, saddle and product (Å; atoms numbered as listed): C3–C8 1.53, 1.76, 3.00; C6–H14 1.09, 2.36, 4.69; C1–H14 3.32, 1.10, 1.08


CSC1N=C=CC1(C)C → CS/C=N\[C]C=C(C)C (ring opening)

20
reactant, positions in Å
C -1.42 2.31 -0.47
S -1.94 0.90 0.53
C -1.05 -0.47 -0.20
N -0.95 -0.42 -1.70
C -0.05 -1.30 -1.92
C 0.79 -1.70 -0.93
C 0.49 -0.71 0.20
C 1.30 0.58 0.14
C 0.63 -1.36 1.57
H -2.16 3.08 -0.29
H -1.43 2.03 -1.52
H -0.44 2.68 -0.18
H -1.61 -1.35 0.12
H 1.36 -2.61 -0.85
H 1.19 1.06 -0.83
H 2.35 0.35 0.31
H 0.97 1.27 0.92
H 1.68 -1.50 1.82
H 0.18 -0.72 2.32
H 0.13 -2.33 1.60

20
transition state, 16 kcal/mol above the reactant
C -1.54 2.39 -0.56
S -2.16 1.02 0.43
C -1.31 -0.34 -0.28
N -0.90 -0.30 -1.61
C -0.09 -1.24 -1.91
C 0.64 -1.75 -0.85
C 0.74 -0.86 0.26
C 1.27 0.55 0.16
C 1.02 -1.48 1.61
H -2.23 3.22 -0.38
H -1.56 2.11 -1.60
H -0.54 2.69 -0.26
H -1.73 -1.27 0.10
H 0.93 -2.79 -0.76
H 1.09 0.98 -0.82
H 2.34 0.54 0.35
H 0.80 1.18 0.92
H 2.08 -1.42 1.85
H 0.48 -0.92 2.37
H 0.70 -2.52 1.65

20
product, -24 kcal/mol relative to the reactant
C -3.56 2.13 -1.61
S -3.61 0.66 -0.55
C -2.39 -0.32 -1.33
N -1.19 -0.36 -0.88
C -0.04 -0.24 -0.48
C 0.61 -1.07 0.51
C 1.84 -0.78 0.99
C 2.64 0.40 0.54
C 2.48 -1.65 2.02
H -4.27 2.85 -1.18
H -3.88 1.89 -2.62
H -2.57 2.57 -1.61
H -2.62 -0.90 -2.22
H 0.08 -1.94 0.88
H 2.14 0.95 -0.25
H 3.62 0.08 0.20
H 2.80 1.08 1.39
H 3.43 -2.04 1.66
H 2.70 -1.06 2.92
H 1.84 -2.48 2.30

Changing bonds at start, saddle and product (Å; atoms numbered as listed): C3–C7 1.61, 2.19, 4.85


CC[SiH](C(C)=S)N(C)CO → C=O.CC[SiH](NC)C(C)=S (loss of formaldehyde)

25
reactant, positions in Å
C -2.17 0.75 -1.89
C -2.06 -0.29 -0.77
Si -0.72 0.14 0.45
C -0.51 -1.24 1.73
C 0.59 -1.11 2.74
S -1.54 -2.50 1.74
N 0.82 0.45 -0.25
C 1.20 1.77 -0.74
C 1.59 -0.62 -0.83
O 2.95 -0.58 -0.45
H -2.37 1.74 -1.50
H -1.25 0.81 -2.48
H -2.98 0.50 -2.58
H -3.00 -0.39 -0.24
H -1.84 -1.28 -1.19
H -1.08 1.39 1.17
H 0.54 -1.90 3.49
H 0.55 -0.14 3.23
H 1.56 -1.17 2.23
H 0.62 2.53 -0.22
H 2.25 1.96 -0.57
H 1.01 1.87 -1.82
H 1.61 -0.56 -1.92
H 1.14 -1.57 -0.54
H 2.98 -0.53 0.51

25
transition state, 43 kcal/mol above the reactant
C -2.42 1.52 -1.19
C -1.93 0.13 -0.75
Si -0.52 0.19 0.46
C -0.44 -1.28 1.63
C 0.66 -1.33 2.64
S -1.59 -2.42 1.52
N 1.06 0.26 -0.39
C 1.14 1.12 -1.58
C 1.89 -1.05 -0.51
O 2.87 -0.72 0.36
H -2.74 2.11 -0.33
H -1.65 2.08 -1.71
H -3.28 1.44 -1.86
H -2.74 -0.42 -0.27
H -1.65 -0.47 -1.62
H -0.58 1.45 1.24
H 0.58 -2.21 3.27
H 0.62 -0.43 3.27
H 1.63 -1.30 2.13
H 0.80 2.12 -1.34
H 2.18 1.17 -1.90
H 0.53 0.72 -2.39
H 2.18 -1.16 -1.56
H 1.26 -1.90 -0.22
H 2.02 0.38 0.33

25
product, 15 kcal/mol relative to the reactant
C -2.53 1.49 -1.33
C -1.99 0.17 -0.76
Si -0.66 0.38 0.52
C -0.45 -1.12 1.66
C 0.69 -1.10 2.64
S -1.48 -2.37 1.56
N 0.88 0.58 -0.23
C 1.10 1.37 -1.44
C 2.41 -1.89 -0.56
O 3.30 -1.60 0.21
H -2.93 2.12 -0.54
H -1.75 2.06 -1.84
H -3.32 1.30 -2.05
H -2.79 -0.39 -0.29
H -1.60 -0.47 -1.56
H -1.05 1.50 1.42
H 0.64 -1.95 3.31
H 0.68 -0.18 3.21
H 1.64 -1.14 2.10
H 1.05 2.45 -1.27
H 2.07 1.14 -1.86
H 0.35 1.11 -2.18
H 2.46 -1.62 -1.62
H 1.52 -2.44 -0.23
H 1.68 0.61 0.39

Changing bonds at start, saddle and product (Å; atoms numbered as listed): N7–C9 1.44, 1.55, 2.92; O10–H25 0.96, 1.39, 2.75; N7–H25 2.49, 1.20, 1.01